Calculated reactions (electronic energies, gas phase; machine-learned potential)

**CC1(C)C=CC(NF)C1=O**
  CC1(C)C=CC(=N)C1=O.F   barrier 185 ± 3 kJ/mol
  CC(C)(/C=C\F)C(=O)C=N   barrier 259 ± 9 kJ/mol
  CC1(C)C(=O)[C@H]2N[C@H]2[C@H]1F   barrier 267 ± 9 kJ/mol
  CC1(C)C[C@H]2[C@@H](C1=O)N2F   barrier 284 ± 3 kJ/mol
  C=CC(C)(C)C(=O)/C=N/F   barrier 384 ± 9 kJ/mol

**C=CC1(C)C=C=C(C)CC1**
  C=C.C=C/C(C)=C\C#CC   barrier 185 ± 2 kJ/mol
  C#CC(=C)C.C=CC(=C)C   barrier 210 ± 2 kJ/mol
  C=C[C@@]1(C)[C@@H](C#CC)[C@H]1C   barrier 341 ± 2 kJ/mol